Easiest reactions found, calculated (gas phase, no zero-point energy; products apart; closed-shell steps only; ±0.6 kcal/mol)

From C=C(CO)/N=C/CC

| product | barrier (kcal/mol) | reaction energy (kcal/mol) | kind |
|---|---|---|---|
| C=C1COC(CC)N1 | 59.2 | -7.5 |  |
| CCC=[N+]=C(C)C[O-] | 59.6 | 48.8 | [1,4] hydrogen shift |
| C/C=C\N=C(/C)CO | 59.8 | -5.4 | [1,5] hydrogen shift |
| C=C/N=C/CC.C=O | 104.1 | 20.5 | loss of formaldehyde |